Calculated start, saddle point and product (gas phase, electronic energies; machine-learned potential, ±3 kJ/mol)

CS/C(=C/C[SiH3])C(C)(O)O → C=C/C(SC)=C(/C)O.O[SiH3]

Reactant (Å):
C 2.89 -0.10 0.83
S 1.90 -1.54 0.40
C 0.35 -0.79 -0.03
C 0.10 -0.64 -1.35
C -1.11 -0.12 -2.04
Si -0.82 1.66 -2.60
C -0.68 -0.54 1.06
C -0.12 -0.36 2.46
O -1.41 0.62 0.69
O -1.55 -1.65 1.16
H 2.89 0.61 0.00
H 3.91 -0.46 0.98
H 2.55 0.38 1.74
H 0.92 -0.92 -2.01
H -1.30 -0.71 -2.93
H -2.00 -0.13 -1.41
H -2.01 2.15 -3.33
H -0.55 2.53 -1.45
H 0.34 1.69 -3.52
H 0.47 0.55 2.50
H -0.96 -0.27 3.15
H 0.48 -1.21 2.75
H -2.06 0.77 1.38
H -1.78 -1.93 0.26

Transition state (Å), 159 kJ/mol above it:
C 2.82 0.09 0.34
S 2.01 -1.52 0.50
C 0.39 -1.17 -0.07
C 0.11 -1.03 -1.40
C -1.06 -0.43 -1.96
Si -0.84 1.60 -1.34
C -0.65 -0.82 0.89
C -0.33 -0.45 2.30
O -1.15 0.86 0.25
O -1.82 -1.46 0.82
H 2.75 0.45 -0.69
H 3.87 -0.06 0.59
H 2.39 0.83 1.01
H 0.94 -1.22 -2.07
H -1.11 -0.45 -3.04
H -2.03 -0.63 -1.52
H -1.96 1.92 -2.27
H -0.79 2.93 -0.59
H 0.52 1.67 -1.92
H 0.48 0.27 2.34
H -1.22 -0.06 2.78
H -0.01 -1.35 2.82
H -1.00 1.52 0.93
H -1.87 -1.91 -0.03

Product (Å), at -54 kJ/mol:
C 2.41 0.42 -0.06
S 2.11 -1.25 0.54
C 0.40 -1.42 0.15
C 0.06 -1.42 -1.28
C -0.95 -0.74 -1.84
Si -0.59 3.01 -1.28
C -0.51 -1.67 1.11
C -0.27 -1.75 2.58
O -1.14 2.11 -0.02
O -1.81 -1.95 0.83
H 2.16 0.51 -1.11
H 3.47 0.62 0.07
H 1.84 1.14 0.52
H 0.71 -2.01 -1.92
H -1.14 -0.81 -2.90
H -1.57 -0.08 -1.25
H -1.36 2.56 -2.45
H -0.82 4.45 -1.05
H 0.85 2.81 -1.52
H 0.74 -1.46 2.83
H -0.99 -1.11 3.09
H -0.44 -2.77 2.92
H -0.80 2.29 0.85
H -1.92 -1.92 -0.13

Changing bonds at start, saddle and product (Å; atoms numbered as listed): C5–Si6 1.88, 2.14, 3.81; C7–O9 1.42, 1.87, 4.00; Si6–O9 3.50, 1.78, 1.64


COC1C=C(C)N=C[SiH2]1 → COC1=CC(C)=NC[SiH2]1 ([1,5] hydrogen shift)

Reactant (Å):
C -1.51 -0.37 2.77
O -0.33 -0.59 2.02
C -0.53 -0.37 0.63
C 0.76 -0.72 -0.06
C 1.09 -0.38 -1.32
C 2.39 -0.77 -1.95
N 0.24 0.32 -2.22
C -0.63 1.16 -1.77
Si -0.93 1.39 0.08
H -1.28 -0.63 3.80
H -2.32 -1.01 2.41
H -1.83 0.67 2.72
H -1.33 -1.03 0.27
H 1.45 -1.29 0.53
H 2.21 -1.43 -2.80
H 3.03 -1.28 -1.23
H 2.90 0.11 -2.32
H -1.22 1.67 -2.53
H -0.00 2.37 0.68
H -2.33 1.81 0.29

Transition state (Å), 130 kJ/mol above it:
C -1.64 -0.36 2.64
O -0.51 -0.82 1.92
C -0.28 -0.17 0.74
C 0.92 -0.58 0.09
C 1.20 -0.32 -1.25
C 2.50 -0.76 -1.86
N 0.27 0.15 -2.08
C -0.85 0.68 -1.56
Si -0.89 1.48 0.12
H -1.69 -0.96 3.54
H -2.55 -0.49 2.06
H -1.54 0.69 2.91
H -1.15 -0.34 -0.45
H 1.56 -1.25 0.65
H 2.31 -1.34 -2.76
H 3.09 -1.35 -1.16
H 3.09 0.11 -2.15
H -1.65 0.85 -2.29
H -0.08 2.69 0.40
H -2.30 1.72 0.50

Product (Å), at -46 kJ/mol:
C -1.03 0.38 3.01
O -0.05 -0.30 2.24
C -0.10 -0.10 0.89
C 0.80 -0.75 0.13
C 1.01 -0.58 -1.32
C 2.32 -1.11 -1.82
N 0.23 -0.03 -2.18
C -1.10 0.42 -1.76
Si -1.24 1.08 -0.02
H -0.80 0.16 4.05
H -2.03 0.02 2.77
H -0.97 1.46 2.85
H -1.78 -0.44 -1.82
H 1.51 -1.41 0.64
H 2.42 -0.91 -2.88
H 2.37 -2.19 -1.65
H 3.15 -0.66 -1.28
H -1.46 1.14 -2.50
H -0.80 2.48 0.17
H -2.64 0.97 0.46

Bond lengths, start to saddle to product (Å; atoms in order): C3–H13 1.10, 1.49, 3.20; C8–H13 3.07, 1.54, 1.10